Isomers, calculated energies in kcal/mol (electronic energies, gas phase; best shapes found; machine-learned potential, ±0.6 kcal/mol)

CSN1COCCC1N < CCOCN(C=N)SC < CSNCOCCC=N < [CH]N(SC)C(N)CCO
0.0, 6.9, 16.6, 45.3